Calculated reactions, lowest barriers found (electronic energies, gas phase; products apart; closed-shell steps only; machine-learned potential, ±0.03 eV)

# CSC[C@](C)(N)[C@H](F)[SiH3]

| product | barrier (eV) | reaction energy (eV) | kind |
|---|---|---|---|
| CN[C@@](C)(CS)[C@H](F)[SiH3] | 3.40 | 0.30 |  |
| CS[C@](C)(N)C[C@H](F)[SiH3] | 3.50 | 0.01 |  |
| C=C(CSC)C(F)[SiH3].N | 3.56 | 0.77 | loss of ammonia |